Calculated reaction energies (electronic energies, gas phase; products apart; machine-learned potential, ±0.8 kcal/mol)

reaction, reaction energy (kcal/mol)
CS(=O)C(CO)OP(=O)(O)O -> CS(=O)C1COP(O)(O)(O)O1 | 8
CS(=O)C(CO)OP(=O)(O)O -> [CH2-][S+]1OP(O)(O)(O)OC1CO | 36
CS(=O)C(CO)OP(=O)(O)O -> [CH2-][S+](O)C(CO)OP(=O)(O)O | 30
CS(=O)C(CO)OP(=O)(O)O -> CS(=O)/C=C/O.O=P(O)(O)O | 15
CS(=O)C(CO)OP(=O)(O)O -> COCC(OP(=O)(O)O)SO | 6
C=C(C)C(CO)OP(=O)(O)O -> C=C(C)C1COP(O)(O)(O)O1 | 9
C=C(C)C(CO)OP(=O)(O)O -> C/C(=C\CO)COP(=O)(O)O | 8
C=C(C)C(CO)OP(=O)(O)O -> C=O.CC(C)=COP(=O)(O)O | 23
C=C(C)C(CO)OP(=O)(O)O -> C=C(C)/C=C/O.O=P(O)(O)O | 12
C=C(C)C(CO)OP(=O)(O)O -> CC12COP1(O)(O)OC2CO | 38
C=C(C)C(CO)OP(=O)(O)O -> C[C@H]1COC[C@@H]1OP(=O)(O)O | -3
O=P(O)(O)OCC(O)Cl -> OP1(O)(O)OCC(Cl)O1 | 10
O=P(O)(O)OCC(O)Cl -> Cl.O=CCOP(=O)(O)O | 13
O=P(O)(O)OCC(O)Cl -> O=P([O-])(O)[OH+]CC(O)Cl | 34
O=P(O)(O)OCC(O)Cl -> C=C(O)Cl.O=P(O)(O)O | 18
O=P(O)(O)OCC(O)Cl -> O[C@H](Cl)[C@H]1OP1(O)(O)O | 47